Calculated barriers (gas phase, no zero-point energy; relative to separate molecules; from a machine-learned potential, ±0.8 kcal/mol)

reaction, barrier (kcal/mol)
C=CC(O)(Cl)Cl.CC#CCC -> CC=C=C(C)CCC(O)(Cl)Cl | 29.3
C=CC(O)(Cl)Cl.CC#CCC -> C=C=C(CC)CCC(O)(Cl)Cl | 31.4